Isomers, calculated energies in kcal/mol (gas phase, no zero-point energy; best shapes found; ±0.6 kcal/mol)

N=C=C=CNNCCO  0.0
NC#CC1NN1CCO  8.6
NC#C[CH-]/[NH+]=N/CCO  10.3

CC[C@@H]1C(NC)=CC[C@H]1Cl  0.0
CCCC(Cl)CC#CNC  36.2
C=[NH+]/[C-]=C/CC(Cl)CCC  64.9

CC/C(C#N)=N/CN  0.0
CCC(=N)C(=N)C=N  7.1
CCC1=NC(N)C1=N  14.5
CCC(=C=N)/N=C/N  16.5
C/C=C1\NC(N)C1=N  17.9

CC1(N)CCC(N)=NC1  0.0
CC1(N)CCC(=N)NC1  0.8
CC1(N)CC=C(N)NC1  8.4
C/N=C(/N)CCC(C)=N  15.7
C=NC(N)CCC(C)=N  27.9